[3,3] sigmatropic shift, calculated barrier and reaction energy (gas phase, electronic energies; closed-shell steps only; from a machine-learned potential, ±0.7 kcal/mol)

barrier, reaction energy in kcal/mol
C/C=C(\C)N(C)SC1=CC1>>C/N=C(\C)[C@@H](C)[C@H]1CC1=S  25.0  -31.3
CCC#CC(C)O/C=C(/N)S>>CC=C=C(CC)C(N)(S)C=O  27.5  -14.8
C=C(C)C(F)(OC=N)C(=C)N>>C=C(C)/C(F)=C(\N)CNC=O  40.6  -15.6
C=C1CC2C(Cl)=C(CCl)N2C1>>C=C1CN2C=C(Cl)C2(CCl)C1  41.2  0.3
N#CC[SiH2]C1=CC1>>C=C=NC1CC1=[SiH2]  47.8  43.5
C#CC1(F)CN=CSC1>>C=NC1C=C=C(F)CS1  57.7  26.0